[R]CC#N with hydrazine (addition): calculated barriers for 12 substituents R (gas phase, electronic energies; relative to separate molecules; closed-shell steps only; lowest routes found)

R = propynyl: CC#CCC#N.NN → CC#CCC(=N)NN

barrier, kcal/mol
CC#N.NN → CC(=N)NN: 52.6 ± 0.3
COC(=O)CC#N.NN → COC(=O)CC(=N)NN: 46.4 ± 0.6
N#CCc1ccc(C(F)(F)F)cc1.NN → N=C(Cc1ccc(C(F)(F)F)cc1)NN: 52.3 ± 1.1
N#CCc1ccccc1.NN → N=C(Cc1ccccc1)NN: 55.9 ± 0.8
N#CCc1ccc(F)cc1.NN → N=C(Cc1ccc(F)cc1)NN: 55.5 ± 0.8
N#CCC(N)=O.NN → N=C(CC(N)=O)NN: 45.5 ± 0.6
CN(C)CC#N.NN → CN(C)CC(=N)NN: 52.9 ± 0.6
COCCC#N.NN → COCCC(=N)NN: 49.1 ± 0.6
N#CCC(F)F.NN → N=C(CC(F)F)NN: 49.1 ± 0.6
N#CCC(F)(F)F.NN → N=C(CC(F)(F)F)NN: 49.1 ± 0.6
N#CCCCl.NN → N=C(CCCl)NN: 49.0 ± 0.5
CC#CCC#N.NN → CC#CCC(=N)NN: 47.5 ± 0.6